Computed activation energies (electronic energies, gas phase; closed-shell steps only; machine-learned potential, ±2 kJ/mol)

CN(CF)[N:1](C)[CH2:2][OH:3]>>CN(CF)[NH:1]C.[CH2:2]=[O:3]
broken N1–C2, O3–H4; formed N1–H4
Ea = 186 kJ/mol

C[N:1](CO)[N:2](CF)[CH3:3]>>C[NH:1]CO.FC[N:2]=[CH2:3]
broken N1–N2, C3–H4; formed N1–H4
Ea = 295 kJ/mol

C[N:1]([CH2:2]O)[N:3](C)CF>>C/[N:1]=[CH:2]/O.C[NH:3]CF
broken N1–N3, C2–H4; formed N3–H4
Ea = 344 kJ/mol

* * *

C/[N:1]=C(\NC/C=C\CO)[CH3:2]>>C[NH:1]C(NC/C=C\CO)=[CH2:2]
broken C2–H3; formed N1–H3
Ea = 258 kJ/mol